Calculated start, saddle point and product (electronic energies, gas phase; from a machine-learned potential, ±0.03 eV)

CCC([SiH3])OC(F)(Cl)Cl → CCC[SiH2]F.O=C(Cl)Cl

Reactant (Å):
C -1.896 1.062 -1.007
C -1.369 0.222 0.149
C 0.143 0.060 0.093
Si 0.744 -1.159 -1.247
O 0.527 -0.441 1.415
C 1.769 -0.165 1.821
F 2.692 -0.583 0.918
Cl 2.049 -1.006 3.336
Cl 2.065 1.589 2.045
H -1.683 0.606 -1.973
H -1.451 2.057 -0.997
H -2.975 1.180 -0.929
H -1.615 0.704 1.096
H -1.849 -0.758 0.158
H 0.598 1.046 -0.032
H 2.032 -0.742 -1.824
H -0.267 -1.207 -2.322
H 0.859 -2.489 -0.627

Transition state (Å), 1.61 eV above it:
C -2.173 0.712 -0.882
C -1.404 -0.104 0.152
C 0.079 0.229 0.148
Si 1.219 -0.901 -0.954
O 0.499 0.096 1.641
C 1.679 0.286 1.953
F 2.215 -1.256 0.492
Cl 2.256 -0.402 3.376
Cl 2.669 1.438 1.212
H -1.793 0.524 -1.883
H -2.082 1.779 -0.676
H -3.230 0.453 -0.857
H -1.806 0.108 1.144
H -1.543 -1.170 -0.033
H 0.238 1.287 -0.067
H 2.428 -0.326 -1.590
H 0.262 -0.439 -2.072
H 0.862 -2.335 -1.031

Product (Å), at -2.58 eV:
C -2.364 0.488 -0.418
C -1.209 -0.501 -0.406
C 0.057 0.078 -1.047
Si 1.516 -1.055 -0.957
O 0.365 1.002 2.198
C 1.525 0.943 2.394
F 1.863 -1.325 0.583
Cl 2.251 0.058 3.691
Cl 2.709 1.758 1.413
H -2.606 0.792 -1.438
H -2.102 1.383 0.145
H -3.261 0.059 0.027
H -0.995 -0.790 0.624
H -1.497 -1.414 -0.933
H 0.316 1.025 -0.564
H 2.719 -0.472 -1.576
H -0.130 0.315 -2.100
H 1.218 -2.366 -1.562

Changing bonds at start, saddle and product (Å; atoms numbered as listed): C3–O5 1.47, 1.56, 3.39; Si4–H17 1.48, 1.54, 2.43; C6–F7 1.36, 2.19, 2.92; C3–H17 2.76, 2.33, 1.10; Si4–F7 2.97, 1.79, 1.60


COC1(C)CCN1O → COC1(C)CC=N1.O (loss of water)

Reactant (Å):
C -1.712 -1.037 0.897
O -1.040 0.174 0.572
C 0.025 0.075 -0.355
C -0.202 -0.930 -1.453
C 0.445 1.515 -0.705
C 1.460 1.401 0.447
N 1.343 -0.065 0.330
O 1.314 -0.762 1.552
H -1.017 -1.820 1.205
H -2.310 -1.397 0.060
H -2.374 -0.796 1.725
H -1.152 -0.747 -1.955
H 0.605 -0.844 -2.176
H -0.193 -1.946 -1.062
H 0.908 1.589 -1.684
H -0.344 2.251 -0.590
H 2.469 1.779 0.309
H 1.041 1.772 1.386
H 0.602 -0.343 2.060

Transition state (Å), 2.73 eV above it:
C -1.565 -1.341 0.832
O -1.250 -0.011 0.425
C -0.093 0.098 -0.335
C -0.096 -0.752 -1.592
C 0.359 1.549 -0.566
C 1.629 1.093 0.148
N 1.207 -0.227 0.377
O 0.814 0.274 2.232
H -0.694 -1.823 1.275
H -1.933 -1.933 -0.006
H -2.350 -1.252 1.576
H -0.975 -0.503 -2.185
H 0.798 -0.549 -2.178
H -0.104 -1.811 -1.347
H 0.447 1.817 -1.617
H -0.233 2.294 -0.041
H 2.664 1.295 -0.100
H 1.383 1.213 1.415
H -0.142 0.442 2.252

Product (Å), at -1.21 eV:
C -1.173 -1.508 0.830
O -0.917 -0.162 0.442
C 0.073 -0.027 -0.543
C -0.255 -0.745 -1.828
C 0.531 1.448 -0.665
C 1.815 0.838 -0.185
N 1.442 -0.384 -0.027
O -0.251 1.508 2.688
H -0.241 -2.036 1.028
H -1.740 -2.035 0.062
H -1.768 -1.456 1.736
H -1.234 -0.430 -2.188
H 0.494 -0.509 -2.580
H -0.256 -1.824 -1.683
H 0.523 1.876 -1.667
H 0.051 2.118 0.043
H 2.807 1.232 0.006
H 0.474 1.058 3.123
H -0.510 0.909 1.974

Changing bonds at start, saddle and product (Å; atoms numbered as listed): C6–H18 1.09, 1.30, 3.58; N7–O8 1.41, 1.96, 3.72; O8–H18 2.55, 1.37, 0.96


O=C1[C@@H](Br)[C@@H]2N=C2N1O → N=C1C=C(Br)C(=O)N1O

Reactant (Å):
O -1.813 -1.296 -0.094
C -0.807 -0.666 -0.089
C 0.417 -0.787 0.851
Br 1.175 -2.552 0.734
C 1.365 0.278 0.328
N 0.905 1.807 0.538
C 0.479 1.090 -0.417
N -0.599 0.476 -1.000
O -1.756 1.245 -1.166
H 0.080 -0.645 1.876
H 2.390 0.076 0.066
H -2.063 1.005 -2.045

Transition state (Å), 1.87 eV above it:
O -1.664 -1.534 -0.245
C -0.729 -0.785 -0.230
C 0.546 -0.885 0.552
Br 1.040 -2.550 1.228
C 1.470 0.145 0.053
N 0.744 1.325 0.779
C 0.505 1.072 -0.496
N -0.675 0.456 -0.956
O -1.822 1.246 -0.789
H 0.115 0.300 1.348
H 2.539 0.115 -0.045
H -2.299 1.129 -1.615

Product (Å), at -2.79 eV:
O -1.609 -1.853 -0.395
C -0.686 -1.104 -0.244
C 0.745 -1.395 0.088
Br 1.372 -3.134 0.153
C 1.403 -0.252 0.311
N 0.688 2.086 0.405
C 0.464 0.869 0.135
N -0.715 0.288 -0.368
O -1.901 0.975 -0.208
H -0.146 2.645 0.226
H 2.438 -0.107 0.571
H -2.282 1.017 -1.091

Bond lengths, start to saddle to product (Å; atoms in order): C3–H10 1.09, 1.49, 4.14; C5–N6 1.61, 1.56, 2.45; N6–H10 2.91, 1.33, 1.02